Isomers, calculated energies in kcal/mol (electronic energies, gas phase; best shapes found; ±0.5 kcal/mol)

isomer,energy
CC(C)(Cl)C1C[SiH2]1,0.0
C/[SiH]=C/C(C)(C)Cl,0.6
C[C@H](CCl)[C@@H]1C[SiH2]1,4.2
CC(C)(Cl)CC=[SiH2],10.2
CC(=[SiH2])C(C)(C)Cl,10.8